Lowest calculated barriers found (gas phase, electronic energies; reactants and products apart; closed-shell steps only; ±0.8 kcal/mol)

reaction, barrier, reaction energy (kcal/mol)
CC1=CCC2(OCS2)C1=C=O>>CC1=CCC2=C1C(=O)SCO2  24.6  -33.9
CC1=CCC2(OCS2)C1=C=O>>C=S.CC1=CCC(=O)C1=C=O  27.1  +0.4
CC1=CCC2(OCS2)C1=C=O>>C=O.CC1=CCC(=S)C1=C=O  33.2  +2.4
CC1=CCC2(OCS2)C1=C=O>>C=O.CC1=CCC2=C1C(=O)S2  36.7  +13.5
CC1C=C1CS.ON1CNC1>>C[C@@H]1[C@H](CS)[C@H]1N1CN(O)C1  73.5  -44.3
CC(=O)C(C)(BCS)CO>>C/C(O)=C(/C)BCS.C=O  32.7  +18.7
CC(=O)C(C)(BCS)CO>>C=C(O)C(C)(BCS)CO  66.4  +11.3
O/C=C\C(Cl)NO>>Cl.O/C=C\C=N\O  25.9  -4.4
O/C=C\C(Cl)NO>>N=C(Cl)/C=C\O.O  60.1  -42.0